Addition, calculated barrier and reaction energy (gas phase, electronic energies; relative to separate molecules; closed-shell steps only; from a machine-learned potential)

barrier, reaction energy in kcal/mol
F.O=C=CCO → OC/C=C(/O)F: 40.5 ± 0.4, -7.3 ± 0.4
Br.CC(=C=O)C1CCC1 → C/C(=C(\O)Br)C1CCC1: 29.3 ± 0.6, -12.0 ± 0.7
CC(=C=O)c1cccs1.P → CC(=C=O)C1(P)CC=CS1: 50.0 ± 2.1, -0.8 ± 0.7
COC(=O)C(C)=C=O.[SiH4] → CO/C(O[SiH3])=C(\C)C=O: 14.7 ± 0.6, -24.1 ± 0.6
F.O=C=CCB(O)O → O=CC(F)CB(O)O: 69.4 ± 0.6, -11.6 ± 0.6
CSC(C)=C=O.[SiH4] → CS/C(C)=C(\O)[SiH3]: 76.9 ± 0.5, -19.8 ± 0.5
C=CC=C.CC(=O)CCC=C=O → C=CC(C)OC(=C)CCC=C=O: 44.0 ± 0.5, -1.2 ± 0.5
C=COC.CC(=C=O)C=O → COCCC(=O)C(C)=C=O: 57.4 ± 0.5, -24.0 ± 0.4
CC(=C=O)c1cccs1.[SiH4] → C/C(C(=O)[SiH3])=C1/CC=CS1: 39.0 ± 0.7, -12.6 ± 0.7
C=C/C=C/OC.NCC=C=O → C/C=C\C(OC)C(=C=O)CN: 44.5 ± 0.8, -18.5 ± 0.8